Calculated reactions (gas phase, no zero-point energy; ±0.4 kcal/mol)

N/[C:1](Cl)=C(Cl)/C=C\[OH:2] → N[CH:1](Cl)/C(Cl)=C\C=[O:2] ([1,5] hydrogen shift): broken O2-H3; formed C1-H3; Ea = 34.7 kcal/mol

O/C=C\C(Cl)=[C:2](\[NH2:1])[Cl:3] → O/C=C\C(Cl)=[C:2]=[NH:1].[ClH:3] (loss of hydrogen chloride): broken N1-H4, C2-Cl3; formed Cl3-H4; Ea = 50.8 kcal/mol

CC(=[C:2]=CC=[CH2:1])[C:3](O)=[C:4]=O → CC1=[C:2]2C=C[CH2:1][C:4](=O)[C:3]12O (rearrangement): formed C1-C4, C2-C3; Ea = 34.5 kcal/mol

CC(C(O)=[C:4]=O)=[C:3]=C[CH:2]=[CH2:1] → CC1=C(O)[C:4](=O)[CH2:1][CH:2]2C=[C:3]12 (rearrangement): formed C1-C4, C2-C3; Ea = 34.8 kcal/mol

CC(C(O)=C=O)=[C:2]=CC=[CH2:1] → C/C(C(O)=C=O)=[C:2]1/C=C[CH2:1]1 (ring closure (ring of 4)): formed C1-C2; Ea = 39.4 kcal/mol

CO[C:1]1([CH3:2])C=CC=[C:3]1C → CO[C:1]1=CC=C[C:3]1(C)[CH3:2] ([1,5] shift of a group): broken C1-C2; formed C2-C3; Ea = 42.5 kcal/mol

CO[C:1]1([CH3:2])C(C)=CC=[CH:3]1 → CO[C:1]1=C(C)C=C[CH:3]1[CH3:2] ([1,5] shift of a group): broken C1-C2; formed C2-C3; Ea = 46.4 kcal/mol

CC1=C[CH:4]=C[C:3]1(C)[O:2][CH3:1] → CC1=C[CH2:4]C=[C:3]1C.[CH2:1]=[O:2] (loss of formaldehyde): broken C1-H5, O2-C3; formed C4-H5; Ea = 46.8 kcal/mol

CC1=CC=[CH:3][C:2]1(C)[O:1]C → CC1=[C:2](C)[CH:3]([O:1]C)C=C1 ([1,5] shift of a group): broken O1-C2; formed O1-C3; Ea = 46.9 kcal/mol

CC1=[CH:4]C=C[C:3]1(C)[O:2][CH3:1] → CC1=[C:3](C)C=C[CH2:4]1.[CH2:1]=[O:2] (loss of formaldehyde): broken C1-H5, O2-C3; formed C4-H5; Ea = 48.3 kcal/mol